Calculated start, saddle point and product (electronic energies, gas phase; ±3 kJ/mol)

CN1CCNCC1(C)Cl → C=C1CNCCN1C.Cl (loss of hydrogen chloride)

Start (Å)
C -0.93 1.92 -0.14
N -0.14 0.71 -0.35
C -0.73 -0.12 -1.40
C 0.17 -1.29 -1.74
N 0.54 -2.08 -0.58
C 1.08 -1.22 0.46
C 0.22 -0.01 0.81
C 0.90 0.84 1.86
Cl -1.32 -0.73 1.67
H -1.06 2.41 -1.10
H -1.91 1.69 0.28
H -0.40 2.60 0.52
H -0.87 0.51 -2.28
H -1.72 -0.49 -1.09
H -0.32 -1.94 -2.47
H 1.09 -0.92 -2.20
H -0.29 -2.54 -0.21
H 2.04 -0.83 0.11
H 1.25 -1.80 1.36
H 1.24 0.20 2.67
H 0.23 1.58 2.29
H 1.76 1.34 1.42

Saddle point (Å), 97 kJ/mol above the start
C -0.73 1.99 -0.27
N -0.02 0.73 -0.43
C -0.50 -0.10 -1.54
C 0.30 -1.38 -1.69
N 0.51 -2.04 -0.42
C 1.24 -1.16 0.47
C 0.65 0.23 0.60
C 0.64 0.82 1.87
Cl -1.92 -0.67 2.05
H -1.12 2.29 -1.24
H -1.56 1.87 0.43
H -0.06 2.76 0.09
H -0.44 0.50 -2.45
H -1.55 -0.33 -1.34
H -0.22 -2.04 -2.38
H 1.28 -1.16 -2.12
H -0.39 -2.25 0.01
H 2.26 -1.05 0.10
H 1.28 -1.59 1.46
H 1.35 0.42 2.58
H -0.56 0.13 2.10
H 0.38 1.86 2.00

Product (Å), 70 kJ/mol from the start
C -0.51 2.09 -0.35
N 0.15 0.82 -0.49
C -0.51 -0.07 -1.45
C 0.27 -1.36 -1.64
N 0.58 -2.02 -0.38
C 1.32 -1.10 0.47
C 0.67 0.25 0.66
C 0.66 0.84 1.87
Cl -2.29 -0.99 1.86
H -0.81 2.45 -1.34
H -1.41 2.03 0.28
H 0.17 2.82 0.09
H -0.59 0.46 -2.40
H -1.52 -0.30 -1.11
H -0.30 -2.04 -2.27
H 1.21 -1.15 -2.14
H -0.28 -2.28 0.09
H 2.30 -0.94 0.01
H 1.48 -1.55 1.45
H 1.16 0.36 2.69
H -1.19 -0.30 1.93
H 0.24 1.82 2.05

Bond lengths, start to saddle to product (Å; atoms in order): C7–Cl9 1.91, 3.08, 3.43; C8–H21 1.09, 1.41, 2.17; Cl9–H21 2.85, 1.58, 1.30


C#CC(C#CCN)CO → C=C=CC#CCN.C=O (loss of formaldehyde)

Start (Å)
C 0.12 2.16 2.66
C 0.45 1.30 1.88
C 0.85 0.19 1.00
C 0.18 0.25 -0.30
C -0.40 0.24 -1.35
C -1.07 0.25 -2.65
N -0.89 -1.03 -3.34
C 0.54 -1.14 1.71
O 1.22 -1.26 2.93
H -0.17 2.93 3.32
H 1.93 0.25 0.86
H -0.71 1.11 -3.22
H -2.14 0.40 -2.49
H 0.09 -1.20 -3.50
H -1.33 -0.99 -4.25
H -0.54 -1.23 1.83
H 0.89 -1.96 1.08
H 0.92 -0.55 3.50

Saddle point (Å), 186 kJ/mol above the start
C 0.55 1.57 2.95
C 0.82 1.40 1.74
C 1.12 0.57 0.69
C 0.25 0.46 -0.46
C -0.47 0.29 -1.40
C -1.33 0.11 -2.57
N -1.14 -1.22 -3.15
C 0.64 -1.14 1.78
O 0.60 -0.95 3.04
H 0.44 2.35 3.68
H 2.18 0.43 0.48
H -1.13 0.93 -3.27
H -2.37 0.20 -2.26
H -0.18 -1.33 -3.43
H -1.71 -1.31 -3.98
H -0.29 -1.27 1.23
H 1.52 -1.66 1.38
H 0.45 0.29 3.24

Product (Å), 47 kJ/mol from the start
C 0.48 1.49 3.04
C 0.94 1.51 1.82
C 1.40 1.49 0.58
C 0.63 0.99 -0.50
C -0.03 0.53 -1.41
C -0.81 -0.06 -2.50
N -0.77 -1.53 -2.41
C -0.36 -1.58 1.27
O 0.27 -1.78 2.28
H -0.04 2.35 3.45
H 2.41 1.83 0.38
H -0.44 0.33 -3.45
H -1.85 0.25 -2.40
H 0.18 -1.85 -2.55
H -1.32 -1.93 -3.16
H -1.14 -0.80 1.22
H -0.20 -2.16 0.35
H 0.60 0.61 3.65

Changing bonds at start, saddle and product (Å; atoms numbered as listed): C3–C8 1.54, 2.09, 3.60; O9–H18 0.96, 1.26, 2.78; C1–H18 2.94, 1.32, 1.08